Calculated barriers (electronic energies, gas phase; relative to separate molecules; closed-shell steps only)

product, barrier (eV)

Start: CS(=O)(=O)[C@@H]1CC[C@H]([N+](=O)[O-])C1=O
CS(=O)(=O)[C@@H]1CC[C@H](ON=O)C1=O	2.92 ± 0.04  ([1,2] shift of a group)

---

Start: O=C1CCCC1c1cccs1
[O-]C1=CCC[C@@H]1[C@@H]1C=CC=[S+]1	3.04 ± 0.09  ([1,4] hydrogen shift)
OC1=C(c2cccs2)CCC1	3.22 ± 0.03  ([1,3] hydrogen shift)
OC1=CCCC1c1cccs1	3.22 ± 0.09
CCCC(=C=O)c1cccs1	3.24 ± 0.03
O=C1[C@H]2CC[C@@H]1[C@@]21C=CCS1	3.28 ± 0.03
O=C1CCCC1C=C=CC=S	4.44 ± 0.03
C=C=CC(=S)C1CCCC1=O	4.59 ± 0.03
O=C1[C@H]2CC[C@@H]1[C@@H]1C=C[C@@H]2S1	6.04 ± 0.03

---

Start: CC(C)C=S
CC(C)=CS	2.03 ± 0.02
C[C@@H]1S[C@H]1C	2.70 ± 0.09
C=CC.C=S	2.91 ± 0.09  (loss of propene)
C[C@@H]1C[C@H]1S	3.24 ± 0.09

---

Start: CSNC(O)O.O=C=CC1NN1
CSN(C(=O)CC1NN1)C(O)O	1.53 ± 0.04  (addition)
CC(=O)C(SNC(O)O)C1NN1	2.68 ± 0.04